Easiest calculated reactions found for C/C=C/C(=O)OC, by partner (gas phase, electronic energies; relative to separate molecules; machine-learned potential, ±3 kJ/mol)

| partner | products | barrier (kJ/mol) | reaction energy (kJ/mol) |
|---|---|---|---|
| dimethylborane | COC(=O)CC(C)B(C)C | 34 | -129 |
| formonitrile oxide | COC(=O)[C@H]1C=NO[C@@H]1C | 50 | -180 |
| 2-methoxybutadiene | COC(=O)[C@H]1CC(OC)=CC[C@@H]1C | 96 | -174 |
| hydrazine | CO/C([O-])=C\C(C)[NH2+]N | 96 | 89 |
| formic acid | COC(=O)CC(C)OC=O | 126 | -62 |
| phosphine | COC(=O)CC(C)P | 180 | -91 |